Computed activation energies (electronic energies, gas phase; closed-shell steps only)

From CC[C@@H]1C[C@H](O)[C@@H]1Cl

| product | barrier (kJ/mol) | kind |
|---|---|---|
| CCC(CCl)CC=O | 268 ± 9 |  |
| CC[C@H](C)[C@@H](Cl)C=O | 340 ± 2 |  |

---

From C=C(CC)SC=N

| product | barrier (kJ/mol) | kind |
|---|---|---|
| C#N.CCC(C)=S | 134 ± 2 | loss of hydrogen cyanide |
| CCC(=S)CC=N | 232 ± 2 | [1,3] shift of a group |
| C=C=CC.NC=S | 248 ± 9 |  |
| C#N.C=C(S)CC | 259 ± 2 | loss of hydrogen cyanide |

---

From C=C(C)C(Cl)(Cl)CCCl

| product | barrier (kJ/mol) | kind |
|---|---|---|
| C/C(CCl)=C(\Cl)CCCl | 195 ± 9 | [1,3] shift of a group |
| C=C(C)/C(Cl)=C/CCl.Cl | 207 ± 3 | loss of hydrogen chloride |
| C=CC(Cl)(Cl)C(=C)C.Cl | 267 ± 3 | loss of hydrogen chloride |
| CC1=CCCC1(Cl)Cl.Cl | 318 ± 3 | loss of hydrogen chloride |
| C=C(C)C(Cl)(CCl)CCl | 329 ± 3 |  |

---

From CC(=N)/C(C)=C/P

| product | barrier (kJ/mol) | kind |
|---|---|---|
| C/C(N)=C(\C)C=P | 286 ± 2 | [1,5] hydrogen shift |
| CC1=NC1(C)CP | 307 ± 9 |  |
| C/C(N)=C(/C)C=P | 310 ± 2 | [1,5] hydrogen shift |
| CC(=N)C(C)C=P | 312 ± 2 | [1,3] hydrogen shift |
| C.C/C(C#N)=C\P | 425 ± 2 | loss of methane |